Calculated reactions (gas phase, electronic energies; relative to separate molecules; closed-shell steps only)

reaction, barrier (kcal/mol)
C=C/C=C/OC.O=S(=O)(Cl)CC1CCC1 -> C=CCC(OC)OS(=O)(Cl)=CC1CCC1 | 61.0 ± 1.1
C=C/C=C/OC.O=S(=O)(Cl)CCO -> CO/C=C/C(Cl)COS(=O)CCO | 62.3 ± 2.2
C=C/C=C/OC.NC(=O)CS(=O)(=O)Cl -> CO/C=C/CCOS(=O)(Cl)=CC(N)=O | 60.1 ± 1.0
C=C/C=C/OC.O=S(=O)(Cl)CCl -> COC1C=CCS(=O)(Cl)(CCl)O1 | 43.6 ± 0.8
C=C/C=C/OC.O=S(=O)(Cl)CCl -> COC1C=CCOS1(=O)(Cl)CCl | 64.2 ± 0.8
C=C/C=C/OC.CS(=O)(=O)Cl -> C=S(=O)(Cl)OC(C)/C=C/OC | 48.3 ± 0.8
C=C/C=C/OC.CS(=O)(=O)Cl -> COC1C=CC[O+]=S1(C)=O.[Cl-] | 60.0 ± 2.2
C=C/C=C/OC.CS(=O)(=O)Cl -> C=CC(COC)OS(=C)(=O)Cl | 65.7 ± 0.8
C=C/C=C/OC.CS(=O)(=O)Cl -> C=S(=O)(Cl)OCC/C=C/OC | 66.0 ± 0.8
C=C/C=C/OC.CS(=O)(=O)Cl -> C=C=CC(OC)S(C)(=O)(O)Cl | 78.3 ± 2.1
C=C/C=C/OC.O=S(=O)(Cl)CC(F)F -> C=CC(COC)OS(=O)(Cl)=CC(F)F | 60.0 ± 1.0
C=C/C=C/OC.O=S(=O)(Cl)CC(F)F -> CO/C=C/CCOS(=O)(Cl)=CC(F)F | 63.7 ± 1.0
C=C/C=C/OC.O=S(=O)(Cl)CC(F)F -> COC/C=C/CC(C(F)F)S(=O)(=O)Cl | 72.5 ± 2.2
C=C/C=C/OC.O=S(=O)(Cl)CC(F)F -> C=C=CC(Cl)OC.O=S(O)CC(F)F | 79.2 ± 2.2
C=C/C=C\OC.O=S(=O)(Cl)CCl -> CO/C=C\[C@@H](C)[C@@H](Cl)S(=O)(=O)Cl | 41.7 ± 0.8
C=C/C=C\OC.O=S(=O)(Cl)CCl -> CO/C=C\C(C)OS(=O)(Cl)=CCl | 44.7 ± 0.8
C=C/C=C\OC.O=S(=O)(Cl)CCl -> C=CC(COC)OS(=O)(Cl)=CCl | 56.5 ± 0.8
C=C/C=C\OC.O=S(=O)(Cl)CCl -> CO/C=C\CCOS(=O)(Cl)=CCl | 58.8 ± 0.8
C=CC(=C)OC.CC(=O)NCS(=O)(=O)Cl -> COC1=CCOS(=O)(Cl)(CNC(C)=O)C1 | 53.0 ± 1.1
C=CC(=C)OC.CC(=O)NCS(=O)(=O)Cl -> C=CC(=C)OCS(=O)(O)(Cl)CNC(C)=O | 86.7 ± 1.1
C=CC(=C)OC.COCCS(=O)(=O)Cl -> COCC(C/C=C(\C)OC)S(=O)(=O)Cl | 45.1 ± 1.0
C=CC(=C)OC.COCCS(=O)(=O)Cl -> C=C(OC)C(C)OS(=O)(Cl)=CCOC | 56.0 ± 1.0
C=CC(=C)OC.COCCS(=O)(=O)Cl -> C=C(CCOS(=O)(Cl)=CCOC)OC | 67.1 ± 1.1
C=CC(=C)OC.O=S(=O)(Cl)CCCl -> COC1=CCOS(=O)(Cl)(CCCl)C1 | 56.0 ± 1.0
C=CC(=C)OC.O=S(=O)(Cl)CC1CC1 -> COC1=CCOS(=O)(Cl)(CC2CC2)C1 | 50.4 ± 1.0
C=CN(C)C.CC(=O)CCS(=O)(=O)Cl -> CC(=O)CC=S(=O)([O-])Cl.CC=[N+](C)C | 27.2 ± 1.0